Computed reactions, easiest found (gas phase, no zero-point energy; relative to separate molecules; closed-shell steps only)

# CC(=O)/C=C/C=O.Nc1ccccc1

| product | barrier (kcal/mol) | reaction energy (kcal/mol) |
|---|---|---|
| CC(=O)[C@@H]1[C@@H](C=O)[C@H]2C=C[C@]1(N)C=C2 | 24.2 ± 1.0 | +6.6 ± 1.0 |
| CC(=O)[C@@H]1[C@@H](C=O)[C@@H]2C=C[C@H]1C(N)=C2 | 27.9 ± 1.0 | +2.3 ± 1.0 |
| CC(=O)CC(C=O)Nc1ccccc1 | 48.3 ± 1.0 | -16.4 ± 1.0 |

# C=CC(=O)CCC(C)=O.FB(F)F

| product | barrier (kcal/mol) | reaction energy (kcal/mol) |
|---|---|---|
| C=C(C(=[OH+])CCC(C)=O)[B-](F)(F)F | 62.3 ± 0.9 | +14.3 ± 0.9 |

# C=CC(=O)CSC.FB(F)F

| product | barrier (kcal/mol) | reaction energy (kcal/mol) |
|---|---|---|
| CSCC(=O)C(F)CB(F)F | 39.7 ± 0.8 | +17.6 ± 0.8 |
| C=C(C(=[OH+])CSC)[B-](F)(F)F | 62.2 ± 0.8 | +15.8 ± 0.8 |
| F[B-](F)(F)/[O+]=C1\CCCSC1 | 81.0 ± 0.8 | -32.0 ± 0.8 |

# C1=CCC=C1.CC(=O)/C=C/S

| product | barrier (kcal/mol) | reaction energy (kcal/mol) |
|---|---|---|
| CC(=O)[C@@H]1[C@@H](S)[C@@H]2C=C[C@H]1C2 | 15.4 ± 0.8 | -25.4 ± 0.8 |
| CC(=O)[C@@H](C=S)[C@@H]1C=CCC1 | 17.9 ± 0.8 | -17.0 ± 0.8 |
| CC(=O)C(C=S)C1CC=CC1 | 23.5 ± 0.8 | -17.5 ± 0.8 |
| C[C@@]1(/C=C/S)O[C@H]2C=C[C@@H]1C2 | 25.6 ± 0.8 | -3.3 ± 0.8 |
| CC(=O)CC(S)C1C=CC=C1 | 31.8 ± 0.8 | -20.8 ± 0.8 |
| C=C(/C=C/S)OC1C=CCC1 | 38.4 ± 0.8 | -1.7 ± 0.8 |

# C1=CCC=C1.CC(=O)/C=C/CF

| product | barrier (kcal/mol) | reaction energy (kcal/mol) |
|---|---|---|
| CC1=C[C@@H](CF)[C@H]2C=CC[C@H]2O1 | 24.6 ± 0.8 | -23.4 ± 0.8 |
| C[C@@]1(/C=C/CF)O[C@H]2C=C[C@@H]1C2 | 25.5 ± 0.8 | -5.3 ± 0.8 |
| CC(=O)C(CCF)C1C=CC=C1 | 27.5 ± 0.8 | -22.5 ± 0.8 |
| CC(O)(/C=C/CF)C1C=CC=C1 | 30.3 ± 0.8 | -9.7 ± 0.8 |
| CC(=O)[C@@H](/C=C/F)[C@@H]1C=CCC1 | 33.3 ± 0.9 | -19.0 ± 0.8 |
| CC(=O)C(/C=C/F)C1CC=CC1 | 34.4 ± 0.8 | -18.9 ± 0.8 |
| C=C(/C=C/CF)OC1CC=CC1 | 43.4 ± 0.8 | -3.5 ± 0.8 |
| CC(=O)/C=C/[C@@H](F)[C@@H]1C=CCC1 | 44.8 ± 2.2 | -23.6 ± 0.8 |
| CC(/C=C/CF)OC1C=CC=C1 | 51.4 ± 0.9 | +4.9 ± 0.8 |

# C1=CCC=C1.CC(=O)/C=C/O

| product | barrier (kcal/mol) | reaction energy (kcal/mol) |
|---|---|---|
| CC(=O)[C@@H]1[C@@H](O)[C@@H]2C=C[C@H]1C2 | 18.1 ± 0.4 | -22.6 ± 0.4 |
| CC1=C[C@@H](O)[C@@H]2CC=C[C@@H]2O1 | 23.3 ± 0.5 | -18.0 ± 0.4 |
| CC(=O)[C@@H](C=O)[C@@H]1C=CCC1 | 24.9 ± 0.4 | -22.7 ± 0.4 |
| C=C(/C=C/O)OC1C=CCC1 | 40.1 ± 0.4 | +0.4 ± 0.4 |
| CC(/C=C/O)OC1C=CC=C1 | 53.7 ± 0.5 | +7.5 ± 0.4 |
| CC(=O)C[C@@H](O)[C@@H]1C=C=CC1 | 91.1 ± 2.1 | +43.8 ± 2.0 |

# C1=CCC=C1.C=CC(C)=O

| product | barrier (kcal/mol) | reaction energy (kcal/mol) |
|---|---|---|
| CC(=O)[C@@H]1C[C@@H]2C=C[C@H]1C2 | 11.9 ± 0.4 | -27.4 ± 0.4 |
| C=C[C@@]1(C)O[C@@H]2C=C[C@H]1C2 | 25.1 ± 0.4 | -4.4 ± 0.4 |
| CC(=O)CCC1C=CC=C1 | 29.9 ± 0.4 | -23.3 ± 0.4 |
| C=CC(=O)CC1C=CCC1 | 51.4 ± 0.4 | -18.3 ± 0.4 |

# C1=CCC=C1.CC(=O)/C=C/C(F)(F)F

| product | barrier (kcal/mol) | reaction energy (kcal/mol) |
|---|---|---|
| CC(=O)[C@@H]1[C@@H](C(F)(F)F)[C@@H]2C=C[C@H]1C2 | 10.3 ± 1.0 | -31.8 ± 1.0 |
| CC(=O)[C@@H]1[C@@H](C(F)(F)F)[C@H]2C=C[C@@H]1C2 | 13.2 ± 1.0 | -32.0 ± 1.0 |
| C=C(/C=C/C(F)(F)F)OC1CC=CC1 | 41.4 ± 1.0 | -5.3 ± 1.0 |
| CC(=O)/C(=C/C(F)(F)F)C1C=CCC1 | 43.1 ± 1.0 | -15.2 ± 1.0 |
| CC(=C=CC(F)(F)F)OC1C=CCC1 | 48.6 ± 1.0 | +15.4 ± 1.0 |